Calculated start, saddle point and product (gas phase, no zero-point energy; from a machine-learned potential, ±0.7 kcal/mol)

CC(/C=C(/N)O)CF → CC(C=C=O)CF.N (loss of ammonia)

Start (Å)
C -0.3 -2.0 0.3
C 0.0 -0.7 -0.5
C -0.2 0.5 0.3
C 0.8 1.3 0.7
N 0.6 2.5 1.4
O 2.1 1.1 0.4
C -0.8 -0.7 -1.8
F -2.2 -0.6 -1.5
H 0.4 -2.0 1.2
H -0.1 -2.9 -0.3
H -1.3 -2.0 0.6
H 1.1 -0.8 -0.8
H -1.2 0.7 0.6
H 0.0 3.2 1.0
H 0.2 2.3 2.3
H 2.6 1.8 0.7
H -0.6 -1.6 -2.4
H -0.5 0.2 -2.4

Saddle point (Å), 35.9 kcal/mol above the start
C -0.3 -2.0 0.3
C -0.0 -0.8 -0.5
C -0.2 0.5 0.2
C 0.9 1.2 0.6
N 0.8 2.5 1.4
O 2.2 1.2 0.4
C -0.8 -0.8 -1.8
F -2.2 -0.6 -1.5
H 0.3 -2.1 1.2
H -0.2 -2.9 -0.3
H -1.4 -2.0 0.6
H 1.0 -0.9 -0.9
H -1.2 0.8 0.6
H 0.3 3.2 0.9
H 0.5 2.4 2.3
H 2.0 2.3 1.1
H -0.7 -1.7 -2.4
H -0.6 0.1 -2.4

Product (Å), 9.1 kcal/mol from the start
C -0.4 -2.2 0.2
C 0.1 -1.1 -0.7
C 0.3 0.2 0.0
C 1.5 0.7 0.2
N 0.3 3.0 1.8
O 2.5 1.2 0.3
C -0.8 -0.9 -1.9
F -2.1 -0.5 -1.4
H 0.4 -2.4 1.0
H -0.5 -3.2 -0.4
H -1.3 -2.0 0.6
H 1.1 -1.4 -1.2
H -0.5 0.7 0.5
H -0.2 3.8 1.3
H 0.0 3.1 2.8
H 1.3 3.2 1.8
H -1.0 -1.8 -2.5
H -0.5 -0.1 -2.5

Bond lengths, start to saddle to product (Å; atoms in order): C4–N5 1.43, 1.50, 3.04; O6–H16 0.96, 1.37, 2.80; N5–H16 2.20, 1.22, 1.01


C=C[C@@H]1C[C@H](S)N(OO)C1 → C=CC1CC([S-])[NH+](OO)C1 ([1,3] hydrogen shift)

Start (Å)
C 0.5 -1.0 3.2
C 0.3 -0.3 2.1
C 0.1 -0.8 0.8
C 1.2 -0.4 -0.2
C 0.4 -0.1 -1.5
S 1.2 0.9 -2.7
N -0.8 0.5 -1.0
O -1.8 0.6 -1.9
O -2.0 2.0 -2.3
C -1.2 -0.3 0.1
H 0.5 -2.1 3.2
H 0.7 -0.6 4.2
H 0.3 0.8 2.2
H 0.0 -1.9 0.8
H 1.7 0.5 0.1
H 1.9 -1.2 -0.4
H 0.1 -1.0 -2.0
H 1.6 1.9 -1.9
H -1.2 2.1 -2.9
H -1.8 0.3 0.8
H -1.8 -1.1 -0.3

Saddle point (Å), 31.9 kcal/mol above the start
C 0.3 -1.4 3.1
C 0.4 -0.5 2.2
C 0.1 -0.6 0.8
C 1.3 -0.3 -0.1
C 0.7 -0.1 -1.5
S 1.3 1.2 -2.6
N -0.6 0.6 -1.1
O -1.7 0.2 -2.0
O -1.9 1.3 -2.9
C -1.0 0.3 0.3
H -0.1 -2.4 2.8
H 0.5 -1.3 4.2
H 0.7 0.5 2.6
H -0.2 -1.6 0.6
H 1.8 0.7 0.2
H 2.1 -1.0 -0.1
H 0.4 -1.0 -2.0
H -0.1 1.6 -1.6
H -1.1 1.2 -3.4
H -0.9 1.3 0.8
H -2.0 -0.1 0.3

Product (Å), 18.5 kcal/mol from the start
C 0.5 -1.4 3.1
C 0.4 -0.4 2.2
C 0.1 -0.7 0.8
C 1.2 -0.2 -0.2
C 0.6 -0.1 -1.5
S 1.3 0.9 -2.8
N -0.7 0.7 -1.1
O -1.8 0.6 -2.0
O -1.6 1.7 -2.9
C -1.1 0.1 0.3
H 0.3 -2.4 2.9
H 0.7 -1.1 4.2
H 0.6 0.6 2.5
H -0.1 -1.8 0.6
H 1.7 0.7 0.1
H 2.1 -1.0 -0.3
H 0.2 -1.0 -1.9
H -0.5 1.7 -1.0
H -0.6 1.4 -3.3
H -1.4 0.9 0.9
H -2.0 -0.5 0.1

Bond lengths, start to saddle to product (Å; atoms in order): S6–H18 1.34, 1.71, 2.66; N7–H18 2.88, 1.28, 1.03


C#C/[NH+]=C(/C)O[B-](F)(F)F → C#CNC(C)(F)OB(F)F ([1,3] shift of a group)

Start (Å)
C -0.5 0.0 1.7
C -0.1 0.2 0.3
O 0.3 -0.7 -0.5
N -0.0 1.5 -0.2
C 0.4 1.8 -1.4
C 0.7 2.1 -2.5
H 0.1 -0.7 2.2
H -0.6 1.0 2.2
H -1.5 -0.4 1.6
H -0.3 2.3 0.5
H 1.0 2.4 -3.5
B 0.2 -2.3 -0.1
F 1.1 -2.3 0.9
F -1.0 -2.5 0.3
F 0.6 -2.9 -1.2

Saddle point (Å), 32.5 kcal/mol above the start
C -0.2 -0.8 1.7
C -0.0 -0.2 0.4
O -0.5 1.1 0.2
N 1.3 -0.4 -0.1
C 1.7 0.2 -1.2
C 2.0 0.8 -2.2
H 0.3 -0.3 2.5
H 0.1 -1.9 1.7
H -1.3 -0.8 2.0
H 1.7 -1.2 0.2
H 2.4 1.2 -3.1
B -1.7 0.8 -0.5
F -1.8 1.2 -1.7
F -1.1 -0.9 -0.5
F -2.8 0.7 0.2

Product (Å), 21.9 kcal/mol from the start
C -0.4 -0.6 1.7
C -0.1 -0.4 0.2
O -0.5 0.9 -0.2
N 1.3 -0.4 -0.0
C 1.8 -0.2 -1.3
C 2.2 0.1 -2.4
H 0.1 0.1 2.3
H 0.1 -1.6 2.0
H -1.4 -0.7 1.8
H 1.8 -1.3 0.4
H 2.5 0.4 -3.4
B -1.8 1.3 -0.3
F -2.0 2.5 -0.8
F -0.8 -1.3 -0.5
F -2.8 0.5 0.1

Bond lengths, start to saddle to product (Å; atoms in order): B12–F14 1.36, 1.79, 2.77; C2–F14 2.88, 1.60, 1.39